Calculated reactions, lowest barriers found (gas phase, electronic energies; reactants and products apart; closed-shell steps only)

Reactions of C/C(F)=C(O)\C=C\F
* C[C@]1(F)C(O)=C[C@@H]1F, activation energy 36 ± 1 kcal/mol; ΔE = +3 ± 1 kcal/mol  (ring closure (ring of 4))
* O[C@]1(/C=C/F)C[C@@H]1F, activation energy 85 ± 1 kcal/mol; ΔE = +22 ± 1 kcal/mol

---

Reactions of C=C(NO)OC.O=C1OC1(S)Cl
* C=C(NO)OC.O=C(O)C(=S)Cl, activation energy -1 ± 1 kcal/mol; ΔE = -30 ± 1 kcal/mol

---

Reactions of CO[C@H]1CCN(S)[C@H]1O
* COC(C=O)CCNS, activation energy 45 ± 1 kcal/mol; ΔE = +12 ± 1 kcal/mol
* CO[C@@H]1C[C@H](O)N(S)C1, activation energy 95 ± 1 kcal/mol; ΔE = 0 ± 1 kcal/mol

---

Reactions of OCPC1CCNC1
* C=PC1CCNC1.O, activation energy 59 ± 1 kcal/mol; ΔE = +12 ± 1 kcal/mol  (loss of water)
* C=C(CCN)PCO, activation energy 74 ± 1 kcal/mol; ΔE = +13 ± 1 kcal/mol
* OCPC1[CH-]C[NH2+]C1, activation energy 80 ± 1 kcal/mol; ΔE = +70 ± 1 kcal/mol  (hydrogen shift)
* C=NCC(C)PCO, activation energy 108 ± 1 kcal/mol; ΔE = +14 ± 1 kcal/mol

---

Reactions of Cc1ccc(C2C=N2)cc1
* Cc1ccc(CC#N)cc1, activation energy 36 ± 2 kcal/mol; ΔE = -42 ± 1 kcal/mol
* Cc1ccc(C=C=N)cc1, activation energy 43 ± 1 kcal/mol; ΔE = -19 ± 1 kcal/mol
* CC1=CC/C(=C\C#N)C=C1, activation energy 47 ± 2 kcal/mol; ΔE = -17 ± 1 kcal/mol

---

Reactions of CC(F)[SiH2]N.CC1=CN(C)C1
* C[C@H](F)[Si@H](N)C1(C)CN(C)C1, activation energy 38 ± 1 kcal/mol; ΔE = -35 ± 1 kcal/mol  (addition)